Computed reactions and their energies (gas phase, electronic energies; relative to separate molecules; products apart, ions in contact; from a machine-learned potential, ±0.6 kcal/mol)

**N=NC(=N)C1=CCC1**
  N#N.N=C=C1CCC1   ΔE = -41.7 kcal/mol  (loss of nitrogen)
  C=CC(=C)C(=N)N=N   ΔE = -3.9 kcal/mol  (ring opening)
  N=N/C(N)=C1/C=CC1   ΔE = -0.5 kcal/mol  ([1,5] hydrogen shift)
  N=N/C=N/C1=CCC1   ΔE = 7.8 kcal/mol

---

**BC1(N(N)CF)CC1=O**
  [BH2-]=C1CC(=O)[NH2+]N1CF   ΔE = 0.8 kcal/mol  ([1,3] shift of a group)
  BC1=C(O)C1.N=NCF   ΔE = 33.9 kcal/mol

---

**C=NC1(Cl)CN1C**
  C=NC/C(Cl)=N\C   ΔE = -13.3 kcal/mol
  C=NC/C(Cl)=N/C   ΔE = -18.0 kcal/mol
  C=NC(Cl)/C=N\C   ΔE = -11.0 kcal/mol
  C=NC1=C[NH+]1C.[Cl-]   ΔE = 40.7 kcal/mol  (loss of chloride)

---

**CCC#CF.O=CCC[SiH3]**
  CC=C=C(F)C(O)CC[SiH3]   ΔE = -29.9 kcal/mol  (addition)
  CC=C=C(F)OCCC[SiH3]   ΔE = -22.9 kcal/mol  (addition)
  CC/C(=C\F)O/C=C\C[SiH3]   ΔE = -36.2 kcal/mol  (addition)
  CC/C=C(\F)O/C=C/C[SiH3]   ΔE = -39.8 kcal/mol  (addition)

---

**CC(C)(O)[BH2-][NH+]1NCC1(N)F**
  CC(C)(O)BNC(N)(F)CN   ΔE = -60.1 kcal/mol

---

**CC#CCOC(=O)OCN**
  C=N.CC#CCOC(=O)O   ΔE = 19.8 kcal/mol
  CC#CCOC1(O)NCO1   ΔE = 33.9 kcal/mol
  CC1=C=COC1(O)OCN   ΔE = 54.3 kcal/mol

---

**C#CC(=S)N=C.O[C@H]1C[C@@]12CN2**
  C#C[C@@](S)(N=C)O[C@H]1C[C@@]12CN2   ΔE = -8.1 kcal/mol  (addition)

---

**C[C@]1(Cl)C[C@@H](N)[C@H](Cl)S1**
  CC1=C[C@@H](N)[C@H](Cl)S1.Cl   ΔE = 14.9 kcal/mol  (loss of hydrogen chloride)
  CC1(Cl)CC(N)=CS1.Cl   ΔE = 14.2 kcal/mol  (loss of hydrogen chloride)
  C[C@]1(Cl)C[C@@H]([NH3+])[C-](Cl)S1   ΔE = 53.7 kcal/mol  ([1,3] hydrogen shift)
  C=C(Cl)C[C@@H](N)[C@@H](S)Cl   ΔE = 21.3 kcal/mol
  C/C(Cl)=C\[C@@H](N)[C@@H](S)Cl   ΔE = 18.9 kcal/mol